Calculated relative energies of isomers, kcal/mol (electronic energies, gas phase; best shapes found; machine-learned potential, ±0.6 kcal/mol)

isomer,energy
N#CC1NNCN1SF,0
N#CC1NNCN(F)S1,35
C=NNC(C#N)SNF,45

isomer,energy
C[C@@H]1B(S)C=C[C@@]1(C)O,0
CC1(O)C=C[BH-]2[SH+]C21C,28
C=C[BH-]1[SH+]C1(C)C(C)=O,29
C=C[C@@](C)(O)[C@@]1(C)BS1,35
CC12[SH+][BH-]1CC1OC12C,36

isomer,energy
CC1=CC(C)(N)N=C1,0
CC(=N)[C@H]1N=C[C@@H]1C,24
C/C(N)=C1\N=CC1C,27
C=C(N)C1NC=C1C,33
CC1=CN/C1=C(\C)N,34
CC1=CN2[C@@H]1[C@@]2(C)N,51

isomer,energy
N/C=C/CB(O)O,0
C=CC(N)B(O)O,3
NC/C=C/B(O)O,4
N[C@@H]1C[C@H]1B(O)O,9
OB(O)CC1CN1,12
NCCC1OB1O,35
[NH3+]C/[C-]=C/B(O)O,67

isomer,energy
CCC[C@@H](Cl)C(=N)[C@H](O)F,0
CCC/C(Cl)=C(\N)C(O)F,3
CCC[C@@H](Cl)[C@@]1(N)O[C@H]1F,17

isomer,energy
O=C(O)CNc1cccs1,0
O=C(O)C/N=C1/CC=CS1,9
O=C(O)C/N=C1\C=CCS1,9
OC1(O)CN=C2SC=CC21,21
OC(O)=CNc1cccs1,22
O=C1CN[C@@H]2SC=C[C@H]2O1,22
[O-]/C(O)=C\[NH+]=C1/CC=CS1,27
O=C([O-])C/[NH+]=C1/CC=CS1,34
OC1(O)CN1c1cccs1,36
O=C(O)CN=C=C/C=C\S,39